Computed reactions and barriers (electronic energies, gas phase; relative to separate molecules; products in contact)

reactant: C=C1C[NH:1]C(=[S:2])C1Cl
product: C=C1C[N:1]=C([SH:2])C1Cl
bonds: broken N1–H3; formed S2–H3
reaction energy: +9.1 ± 0.6 kcal/mol
barrier: 40.9 ± 0.6 kcal/mol

reactant: S=C1NCC(=[CH2:1])[CH:2]1[Cl:3]
product: S=C1NCC([CH2:1][Cl:3])=[CH:2]1
bonds: broken C2–Cl3; formed C1–Cl3
reaction energy: -8.1 ± 0.6 kcal/mol
barrier: 47.4 ± 2.1 kcal/mol

reactant: C=C1CNC(=[S:1])[CH:2]1Cl
product: C=C1CNC([SH:1])=[C:2]1Cl
bonds: broken C2–H3; formed S1–H3
reaction energy: +10.8 ± 0.6 kcal/mol
barrier: 62.0 ± 0.6 kcal/mol

reactant: ClC1C(=[CH2:1])[CH2:2][NH:3]C1=[S:4]
product: ClC1C(=[CH2:2])[CH2:1][S:4]C1=[NH:3]
bonds: broken C2–N3; formed C1–S4
reaction energy: +3.1 ± 0.6 kcal/mol
barrier: 64.6 ± 0.6 kcal/mol

reactant: C=C1C[NH:1]C(=S)[CH:2]1Cl
product: C=C1C[NH2+:1]C([S-])=[C:2]1Cl
bonds: broken C2–H3; formed N1–H3
reaction energy: +23.9 ± 0.6 kcal/mol
barrier: 75.3 ± 0.6 kcal/mol

reactant: S=C1C(Cl)[C:2](=[CH2:1])C[NH:3]1
product: S=C1[C@H](Cl)[C@:2]2([CH3:1])C[N:3]12
bonds: broken N3–H4; formed C1–H4, C2–N3
reaction energy: +38.4 ± 0.6 kcal/mol
barrier: 93.2 ± 0.6 kcal/mol

* * *

reactant: F/[CH:1]=N/[CH2:2][Cl:3]
product: F[CH:1](N=[CH2:2])[Cl:3]
bonds: broken C2–Cl3; formed C1–Cl3
reaction energy: +6.6 ± 0.3 kcal/mol
barrier: 47.1 ± 0.3 kcal/mol

reactant: F/[CH:1]=N/[CH2:2]Cl
product: F[CH2:1]/N=[CH:2]/Cl
bonds: broken C2–H3; formed C1–H3
reaction energy: +2.8 ± 0.3 kcal/mol
barrier: 77.0 ± 0.4 kcal/mol

reactant: Cl[CH2:3]/[N:2]=[CH:1]/[F:4]
product: Cl[CH2:3]/[CH:1]=[N:2]/[F:4]
bonds: broken C1–F4, N2–C3; formed C1–C3, N2–F4
reaction energy: +39.7 ± 0.3 kcal/mol
barrier: 114.3 ± 0.4 kcal/mol

* * *

reactant: C/[N:2]=[CH:1]/CN.[O+](=[O:3])[O-:4]
product: C[N:2]1[CH:1](CN)[O:3]O[O:4]1
bonds: formed C1–O3, N2–O4
reaction energy: -28.7 ± 0.6 kcal/mol
barrier: 7.6 ± 0.6 kcal/mol

reactant: C/N=C/[CH2:1]N.O=[O+][O-:2]
product: C/N=C/[CH:1]=[NH2+].[O-]O[OH:2]
bonds: broken C1–H3; formed H3–O2
reaction energy: -16.2 ± 2.1 kcal/mol
barrier: 11.6 ± 2.1 kcal/mol

reactant: C/N=[CH:1]/CN.[O+](=[O:2])[O-:3]
product: C/N=[C:1](/CN)[O:2]O[OH:3]
bonds: broken C1–H4; formed C1–O2, H4–O3
reaction energy: -49.6 ± 0.6 kcal/mol
barrier: 17.2 ± 2.1 kcal/mol

reactant: C/N=[CH:1]/CN.O=[O+][O-:2]
product: C[N+]#[C:1]CN.[O-]O[OH:2]
bonds: broken C1–H3; formed H3–O2
reaction energy: +11.6 ± 2.1 kcal/mol
barrier: 17.4 ± 2.1 kcal/mol

reactant: C/N=C/C[NH2:1].[O+](=[O:2])[O-:3]
product: C/N=C/C[NH:1][O:2]O[OH:3]
bonds: broken N1–H4; formed N1–O2, H4–O3
reaction energy: -16.9 ± 0.6 kcal/mol
barrier: 18.0 ± 2.1 kcal/mol

* * *

reactant: C[C@@]1(N)C[C@@]2(C=O)N(O1)[CH2:2][S:1]2
product: C[C@@]1(N)C[C@](C=O)([S-:1])[N+](=[CH2:2])O1
bonds: broken S1–C2
reaction energy: +7.0 ± 0.8 kcal/mol
barrier: 28.1 ± 0.8 kcal/mol

reactant: C[C@@:1]1([NH2:2])C[C@]2(C=O)SCN2[O:3]1
product: C[C:1](CC1(C=O)SCN1[OH:3])=[NH:2]
bonds: broken C1–O3, N2–H4; formed O3–H4
reaction energy: +6.0 ± 0.8 kcal/mol
barrier: 45.9 ± 0.8 kcal/mol

reactant: N[C@:2]1([CH3:1])C[C@]2(C=O)SCN2[O:3]1
product: N[C:2](CC1(C=O)SCN1[OH:3])=[CH2:1]
bonds: broken C1–H4, C2–O3; formed O3–H4
reaction energy: +13.2 ± 0.8 kcal/mol
barrier: 51.2 ± 0.8 kcal/mol